Calculated barriers for different R in [R]CC(=O)OC(O)C=C (electronic energies, gas phase; products apart; closed-shell steps only; lowest routes found; ±0.4 kcal/mol)

R = aminomethyl: C=CC(O)OC(=O)CCN → C=C=CO.NCCC(=O)O

barrier relative to R = H, reaction energy (kcal/mol)
R = aminomethyl, 1.8, 33.8
R = methoxymethyl, 2.3, 34.1
R = H, 0.0, 33.7
R = trifluoromethoxy, -1.9, 34.4
R = formyl, -1.6, 33.9
(R = H: 58.1 kcal/mol)